Easiest reactions found, calculated (gas phase, electronic energies; relative to separate molecules; from a machine-learned potential)

Reactions of Cl.N#Cc1ccc(N)cc1
  N=C(Cl)c1ccc(N)cc1   Ea = 136 ± 3 kJ/mol; ΔE = -18 ± 3 kJ/mol
  N#C[C@H]1C=C[C@](N)(Cl)C=C1   Ea = 148 ± 3 kJ/mol; ΔE = 97 ± 3 kJ/mol
  N#CC1=CC=C(N)C(Cl)C1   Ea = 212 ± 3 kJ/mol; ΔE = 53 ± 3 kJ/mol
  N#CC1(Cl)C=CC(N)=CC1   Ea = 242 ± 3 kJ/mol; ΔE = 99 ± 3 kJ/mol
  NC1=CCC(=C=NCl)C=C1   Ea = 307 ± 9 kJ/mol; ΔE = 278 ± 3 kJ/mol